Calculated reactions, lowest barriers found (electronic energies, gas phase; products apart; closed-shell steps only; from a machine-learned potential)

**C=C(F)NC(C)C(C)=O**

| product | barrier (kcal/mol) | reaction energy (kcal/mol) |
|---|---|---|
| C=C1O[C@](C)(F)N[C@@H]1C | 48.0 ± 0.7 | -9.0 ± 0.6 |
| C[C@H]1N=C(F)C[C@@]1(C)O | 48.6 ± 0.6 | -12.2 ± 0.6 |
| C=CC(C)=O.CC(=N)F | 51.7 ± 0.7 | 8.9 ± 0.6 |
| C[C@H]1N=C(F)C[C@]1(C)O | 59.2 ± 0.7 | -12.1 ± 0.6 |
| C=C=NC(C)C(C)=O.F | 60.5 ± 0.6 | 20.6 ± 0.6 |
| CC(=O)C(C)/N=C(/C)F | 64.9 ± 0.6 | -9.9 ± 0.6 |
| C=C(F)NC(C)C(=C)O | 74.2 ± 0.6 | 12.6 ± 0.6 |
| C=C(F)N/C(C)=C(/C)O | 77.0 ± 0.6 | 7.8 ± 0.6 |


**CC(C)(CNN)C(N)=O**

| product | barrier (kcal/mol) | reaction energy (kcal/mol) |
|---|---|---|
| CC1(C)CN(N)C1(N)O | 56.8 ± 0.7 | 20.4 ± 0.6 |
| CC(C)CNNC(N)=O | 88.3 ± 0.6 | -5.4 ± 0.6 |
| CC(C)CNN.N=C=O | 88.7 ± 0.6 | 18.4 ± 0.6 |


**NC#CC1CN=C=C1CCl**

| product | barrier (kcal/mol) | reaction energy (kcal/mol) |
|---|---|---|
| N#C[C@]1(CCl)C[C@H]1C#CN | 20.9 ± 2.1 | -62.4 ± 2.1 |
| NC=C=CCN=C=C=CCl | 42.4 ± 2.1 | -23.9 ± 2.1 |
| N=C=CC1CN=C=C1CCl | 72.9 ± 2.1 | -11.5 ± 2.1 |


**CC/C(S)=C(F)\C(O)=C/O**

| product | barrier (kcal/mol) | reaction energy (kcal/mol) |
|---|---|---|
| CCC(S)/C(F)=C(/O)C=O | 26.7 ± 0.7 | -11.9 ± 0.7 |
| CC/C(S)=C(/F)C(=O)CO | 57.4 ± 0.7 | -13.8 ± 0.7 |
| CC/C(S)=C(/F)C(O)C=O | 69.5 ± 0.7 | -6.4 ± 0.7 |
| C=C(S)/C(F)=C(/O)C(C)O | 74.1 ± 0.7 | -0.2 ± 0.7 |


**C=N/C=C1\SC1(C)C**

| product | barrier (kcal/mol) | reaction energy (kcal/mol) |
|---|---|---|
| CC(C)=C1C=NCS1 | 24.5 ± 0.7 | -29.8 ± 0.6 |
| CC1(C)SC12C=NC2 | 40.8 ± 0.6 | -1.2 ± 0.6 |
| C/N=C\[C@]12C[C@@]1(C)S2 | 78.9 ± 2.1 | 19.4 ± 0.6 |


**C#C[C@H](CN)[C@@H](C)N**

| product | barrier (kcal/mol) | reaction energy (kcal/mol) |
|---|---|---|
| C=C=CCN.CC=N | 49.4 ± 0.6 | 18.6 ± 0.6 |
| C=C=CC(C)N.C=N | 50.6 ± 0.6 | 22.2 ± 0.6 |
| C=C=CCN.C=CN | 58.4 ± 0.6 | 21.6 ± 0.6 |
| C=C1NC[C@@H]1[C@@H](C)N | 76.5 ± 0.6 | -9.6 ± 0.6 |
| C[C@@H](N)[C@@H]1C=CNC1 | 82.3 ± 0.6 | -26.1 ± 0.6 |